[4+2] cycloaddition, calculated barrier and reaction energy (electronic energies, gas phase; relative to separate molecules; from a machine-learned potential, ±4 kJ/mol)

(barrier, reaction energy; kJ/mol)
FC1=CCN=N1.NOC1=CCP1 | NO[C@@]12PC[C@@H]1[C@@H]1CN2N=C1F | 63 | -109
CC1=NC/1=N/CF.S=C1CC=C1S | C[C@@]12SC3=C(S)[C@H](C3)N1/C2=N/CF | 85 | 22
CNOC1=CC1.O/C=C\C(F)=S | CNO[C@@]12C[C@@H]1SC(F)=C[C@@H]2O | 92 | -215
C/C(C#N)=C\O.S=CC1CCS1 | CC1=C=N[C@@H]([C@H]2CCS2)S[C@@H]1O | 99 | 65
FC1=CCN=N1.NOC1=CCP1 | NO[C@@]12PC[C@@H]1[C@H]1CN2N=C1F | 99 | -95
C=C(O)C(=S)Cl.CO/C=N/O | COC1SC(Cl)=C(O)CN1O | 103 | -44
C=Nc1cnoc1.CC(=O)SNO | C[C@@]1(SNO)OCN=C2C=NO[C@@H]21 | 133 | -16
C=CC=C=C=S.CC(O)C(=N)O | C[C@@H](O)[C@]1(O)CC=CC(=C=S)N1 | 137 | -151
C=C1NC1=C.CC1=COC1F | C[C@@]12CC3=C(C[C@@H]1O[C@H]2F)N3 | 141 | -104
C=C(N)OS.O=C=C/C=C\Cl | N[C@@]1(OS)C[C@H](Cl)C=CC1=O | 144 | -202
C=Nc1cnoc1.CC(=O)SNO | C[C@@]1(SNO)CN=C2C=NO[C@H]2O1 | 145 | -5
C/C(O)=N\C#N.C=C(C)C(=N)S | C[C@@]1(O)C[C@@](C)(C(=N)S)N=C=N1 | 152 | 59